Calculated barriers for different R in [R]C(C)=C=O with phosphaethene (addition) (gas phase, electronic energies; relative to separate molecules; lowest routes found; from a machine-learned potential, ±3 kJ/mol)

R = tert-butyl: C=P.CC(=C=O)C(C)(C)C → C=C(C(=O)PC)C(C)(C)C

| R | barrier (kJ/mol) | reaction energy (kJ/mol) |
|---|---|---|
| propynyl | 82 | -136 |
| bromo | 75 | -149 |
| phenoxy | 73 | -177 |
| carboxy | 115 | -99 |
| 4-aminophenyl | 76 | -134 |
| propargyl | 88 | -141 |
| trifluoromethyl | 104 | -120 |
| tert-butyl | 89 | -135 |